Addition, calculated (gas phase, no zero-point energy; relative to separate molecules; closed-shell steps only; from a machine-learned potential)

(reaction energy, barrier; kcal/mol)
CBC.N#CCCC(=O)Cl>>CB(C)/N=C\CCC(=O)Cl  -35.7 ± 0.7  10.9 ± 0.7
C=CN(C)C.O=C(Cl)COC(F)(F)F>>CC(O/C(Cl)=C\OC(F)(F)F)N(C)C  1.4 ± 1.0  22.0 ± 1.0
C=CCC(=O)Cl.C=COC>>C=C/C=C(/Cl)OC(C)OC  -5.8 ± 0.7  29.1 ± 0.7
NCC(=O)Cl.[N-]=[N+]=N>>[N-]=[N+]=NC(O)(Cl)CN  -4.8 ± 0.6  29.3 ± 0.6
C=P.O=C(Cl)CC(F)(F)F>>FC(F)(F)/C=C(/Cl)OCP  6.4 ± 0.7  38.2 ± 0.7
C=CCCC(=O)Cl.CCO>>C=CCCC(O)(Cl)OCC  -7.1 ± 0.7  41.1 ± 0.7
CC(=O)Cl.CC(=O)O>>C=C(Cl)OC(C)(O)O  25.5 ± 0.6  42.5 ± 0.6
C#N.CCCC(=O)Cl>>CC/C=C(/Cl)OC=N  12.6 ± 0.6  42.9 ± 0.6
O=C(Cl)COC(F)(F)F.P>>OC(P)(Cl)COC(F)(F)F  -8.8 ± 0.7  43.4 ± 0.7
CC(=O)OCC(=O)Cl.O=CO>>C=C(OCC(=O)Cl)OC(O)O  29.3 ± 0.8  43.9 ± 0.8
C=C(C=S)SC.CNC(C)PN>>CNC(CS/C=C(\C)SC)PN  -20.5 ± 0.8  46.7 ± 2.2
O=C(Cl)COC(F)(F)F.c1cc[nH]c1>>O[C@](Cl)(COC(F)(F)F)[C@H]1C=CN=C1  5.1 ± 1.0  49.6 ± 1.0
O=C(Cl)CCF.c1cc[nH]c1>>OC(Cl)(CCF)n1cccc1  -4.2 ± 0.8  51.6 ± 0.8
N#CCCC(=O)Cl.c1c[nH]cn1>>O=C(Cl)CC/C=N/C1C=NC=N1  14.6 ± 0.8  67.2 ± 0.8
C#CN(N)CF.C=C(C)ONC>>C#CN(CF)NCC(C)ONC  -17.1 ± 0.8  69.7 ± 0.8